Lowest calculated barriers found (gas phase, electronic energies; reactants and products apart; closed-shell steps only)

O=NOC1=C(Cl)COC1F
→ O=N[C@@]1(Cl)CO[C@@H](F)C1=O: barrier 14 ± 1 kcal/mol, reaction energy -8 ± 1 kcal/mol  ([1,3] shift of a group)
→ F.O=NOc1cocc1Cl: barrier 56 ± 1 kcal/mol, reaction energy 5 ± 1 kcal/mol  (loss of hydrogen fluoride)
→ O=C=C(Cl)COC(F)N=O: barrier 57 ± 1 kcal/mol, reaction energy 12 ± 1 kcal/mol

---

CC[C@@H]1[C@@H](F)[Si@H]1C#CN
→ CCCC(F)[SiH]=C=C=N: barrier 54 ± 1 kcal/mol, reaction energy 0 ± 1 kcal/mol
→ CC/C(=C\F)[SiH2]C#CN: barrier 55 ± 2 kcal/mol, reaction energy -19 ± 1 kcal/mol
→ CCC(CF)[SiH]=C=C=N: barrier 55 ± 1 kcal/mol, reaction energy -4 ± 1 kcal/mol
→ CCC1=C[SiH]1C#CN.F: barrier 59 ± 1 kcal/mol, reaction energy 6 ± 1 kcal/mol  (loss of hydrogen fluoride)
→ CC[C@@H]1[C@@H](F)[Si@H]1C=C=N: barrier 74 ± 1 kcal/mol, reaction energy -9 ± 1 kcal/mol

---

CC(Cl)CC(=N)CS
→ C=CCC(=N)CS.Cl: barrier 61 ± 1 kcal/mol, reaction energy 22 ± 1 kcal/mol  (loss of hydrogen chloride)
→ N=C(CS)CCCCl: barrier 75 ± 1 kcal/mol, reaction energy 3 ± 1 kcal/mol
→ CC(C)Cl.N=C1CS1: barrier 81 ± 1 kcal/mol, reaction energy 28 ± 1 kcal/mol
→ CC(Cl)CC#N.CS: barrier 101 ± 1 kcal/mol, reaction energy 8 ± 1 kcal/mol  (loss of methanethiol)
→ CC(C)Cl.N#CCS: barrier 102 ± 1 kcal/mol, reaction energy 10 ± 1 kcal/mol

---

C#COCN=N.OCS/N=C\F
→ C#CO/C=N/NN(CF)SCO: barrier 48 ± 1 kcal/mol, reaction energy 2 ± 1 kcal/mol  (addition)

---

CC(=C=C(N)S)CCC1CC1
→ C/C(=C\C(N)=S)CCC1CC1: barrier 34 ± 1 kcal/mol, reaction energy -29 ± 1 kcal/mol  ([1,3] hydrogen shift)
→ CC(=C=C([NH3+])[S-])CCC1CC1: barrier 34 ± 1 kcal/mol, reaction energy 21 ± 1 kcal/mol  ([1,3] hydrogen shift)
→ C/C(=C/C(=N)S)CCC1CC1: barrier 50 ± 1 kcal/mol, reaction energy -20 ± 1 kcal/mol  ([1,3] hydrogen shift)
→ CC(=C=C=N)CCC1CC1.S: barrier 56 ± 1 kcal/mol, reaction energy 24 ± 1 kcal/mol  (loss of hydrogen sulfide)
→ C/C(=C\C(=N)S)CCC1CC1: barrier 69 ± 1 kcal/mol, reaction energy -19 ± 1 kcal/mol  ([1,3] hydrogen shift)
→ C=CCCCC(C)=C=C(N)S: barrier 76 ± 2 kcal/mol, reaction energy -5 ± 1 kcal/mol

---

NOC(O)(C[SiH3])NS
→ C=C(O)NS.NO[SiH3]: barrier 39 ± 1 kcal/mol, reaction energy 5 ± 1 kcal/mol
→ NO.O=C(C[SiH3])NS: barrier 39 ± 1 kcal/mol, reaction energy 3 ± 1 kcal/mol
→ NOC(=O)C[SiH3].NS: barrier 40 ± 1 kcal/mol, reaction energy 2 ± 1 kcal/mol
→ NO/C(C[SiH3])=N/S.O: barrier 54 ± 1 kcal/mol, reaction energy 9 ± 1 kcal/mol  (loss of water)
→ NO.O/C(C[SiH3])=N/S: barrier 54 ± 1 kcal/mol, reaction energy 10 ± 1 kcal/mol